Substituent effects on [R]C(N)(O)CS(C)(=O)=O (loss of water), calculated (gas phase, no zero-point energy; products apart; closed-shell steps only; lowest routes found; machine-learned potential, ±3 kJ/mol)

R = propargyl: C#CCC(N)(O)CS(C)(=O)=O → C#CCC(=N)CS(C)(=O)=O.O

barrier, reaction energy (kJ/mol)
R = propargyl, 234, 63
R = H, 245, 62
R = cyclopropyl, 247, 56
R = chloromethyl, 248, 58
R = 2-oxopropyl, 267, 62
R = fluoro, 293, 85